Easiest reactions found, calculated (gas phase, no zero-point energy; products apart; ±3 kJ/mol)

reaction, barrier, reaction energy (kJ/mol)
CC1=C=C[C@H](F)[C@H](ON)N1 -> CC#C/C=C/F.N=CON | 157 | 13
CC1=C=C[C@H](F)[C@H](ON)N1 -> C#CC(C)=N.NO/C=C\F | 200 | 80
CC1=C=C[C@H](F)[C@H](ON)N1 -> CC1=C=CC(F)C=N1.NO | 240 | 103
CC1=C=C[C@H](F)[C@H](ON)N1 -> CC=C=CC(F)C(=N)ON | 297 | -86
CC([SiH3])C/C(=C/S)CO -> C=C(C=S)CC(C)[SiH3].O | 128 | 25
CC([SiH3])C/C(=C/S)CO -> C[C@H]([SiH3])C[C@@H](C=S)CO | 209 | 1
CC([SiH3])C/C(=C/S)CO -> C=C(CO)CS.C=C[SiH3] | 236 | 103
CC([SiH3])C/C(=C/S)CO -> C=C(CO)CS.CC=[SiH2] | 279 | 178